Lowest calculated barriers found (electronic energies, gas phase; reactants and products apart; closed-shell steps only; from a machine-learned potential)

reactant: C[C@H]1C[C@@H](Cl)S[C@H]1C
product: C[C@H]1C=CS[C@H]1C.Cl
reaction energy: 0.68 ± 0.02 eV
barrier: 1.67 ± 0.03 eV

---

reactant: CC(CO)NO.O/C=C/CS
product: C[C@H](CO)N(O)[C@H](O)CCS
reaction energy: -1.01 ± 0.03 eV
barrier: 2.09 ± 0.03 eV

reactant: CC(CO)NO.O/C=C/CS
product: C[C@H](CO)NO[C@@H](O)CCS
reaction energy: -0.96 ± 0.03 eV
barrier: 2.17 ± 0.03 eV

reactant: CC(CO)NO.O/C=C/CS
product: C[C@H](CO[C@H](CO)CS)NO
reaction energy: -0.63 ± 0.03 eV
barrier: 2.73 ± 0.03 eV

---

reactant: CC(CBr)C1CC1
product: Br.C=C(C)C1CC1
reaction energy: 0.86 ± 0.02 eV
barrier: 2.48 ± 0.02 eV

reactant: CC(CBr)C1CC1
product: CC(C)(Br)C1CC1
reaction energy: -0.12 ± 0.02 eV
barrier: 2.71 ± 0.02 eV

reactant: CC(CBr)C1CC1
product: C/C=C/C(C)CBr
reaction energy: -0.30 ± 0.02 eV
barrier: 3.05 ± 0.09 eV

reactant: CC(CBr)C1CC1
product: C=C(C)C(C)CBr
reaction energy: -0.31 ± 0.02 eV
barrier: 3.19 ± 0.09 eV

reactant: CC(CBr)C1CC1
product: CC/C=C(/C)CBr
reaction energy: -0.33 ± 0.02 eV
barrier: 3.44 ± 0.09 eV

reactant: CC(CBr)C1CC1
product: CC/C=C(\C)CBr
reaction energy: -0.34 ± 0.02 eV
barrier: 3.48 ± 0.09 eV

---

reactant: O=C1[C@H]2N=C[C@@]12F
product: O=C1C=NC=C1F
reaction energy: -2.20 ± 0.02 eV
barrier: 0.15 ± 0.09 eV

reactant: O=C1[C@H]2N=C[C@@]12F
product: O=C1C2C(F)=CN12
reaction energy: -0.23 ± 0.02 eV
barrier: 0.78 ± 0.02 eV

reactant: O=C1[C@H]2N=C[C@@]12F
product: FC1=CN=C1.[C-]#[O+]
reaction energy: 0.13 ± 0.02 eV
barrier: 0.98 ± 0.02 eV

---

reactant: C=CNOC(C)(F)/N=C/P
product: C/C=N/OC(C)(F)/N=C/P
reaction energy: -0.54 ± 0.03 eV
barrier: 2.48 ± 0.03 eV

---

reactant: C=C([C@@H](C)Br)[C@H](F)Br
product: Br.C=CC(=C)C(F)Br
reaction energy: 0.82 ± 0.03 eV
barrier: 2.20 ± 0.02 eV

reactant: C=C([C@@H](C)Br)[C@H](F)Br
product: CC(Br)/C(=C/Br)CF
reaction energy: 0.03 ± 0.02 eV
barrier: 3.09 ± 0.02 eV

reactant: C=C([C@@H](C)Br)[C@H](F)Br
product: C[C@@]1(Br)C[C@@H]1[C@H](F)Br
reaction energy: 0.24 ± 0.02 eV
barrier: 3.46 ± 0.02 eV

reactant: C=C([C@@H](C)Br)[C@H](F)Br
product: C[C@@H](Br)[C@@H]1C[C@]1(F)Br
reaction energy: 0.34 ± 0.02 eV
barrier: 3.59 ± 0.09 eV